Isomers by computed energy, kJ/mol (gas phase, electronic energies; best shapes found)

isomer,energy
B[C@H]1C=C(C)OC[C@H]1N,0
BC1C=C(C)OCCN1,59 ± 3
B/C=C/C(C)OCC=N,71 ± 3
[BH2-]=C/C=C(/C)OCC=[NH2+],209 ± 9